Computed reactions and their energies (electronic energies, gas phase; closed-shell steps only; ±3 kJ/mol)

Start: [BH3-][C@@H](C=[N+](C)C)[C@@H]1CO1
* [BH3-]C(C=[N+](C)C)CC=O, ΔE -101 kJ/mol
* [BH3-]/C(C=[N+](C)C)=C/CO, ΔE -24 kJ/mol
Start: CC(=O)/[O+]=C\C=C/CCO
* C/C=[O+]/C(C=C=O)CCO, ΔE +59 kJ/mol